Calculated barriers (gas phase, no zero-point energy; relative to separate molecules; machine-learned potential)

CN1CC1=[C:2]=[O:3].CSN(C)[SH:1] → CSN(C)[S:1]/[C:2](=C1/CN1C)[OH:3] (addition): broken S1-H4; formed S1-C2, H4-O3; barrier 45.2 ± 0.8 kcal/mol

CN(S)[S:2][CH3:1].CN1C[C:3]1=[C:4]=O → CN(S)[S:2][C:4](=O)[C:3]1([CH3:1])CN1C (two become one): broken C1-S2; formed C1-C3, S2-C4; barrier 52.0 ± 2.2 kcal/mol


BC=[C:1]=C[CH2:2]C.OC1C[C:3]2=[C:4]1N2 → B/C=[C:1](\C=[CH:2]/C)[C@:4]12N[C@H:3]1C[C@@H]2O (addition): broken C2-H5; formed C1-C4, H5-C3; barrier 0.6 ± 0.9 kcal/mol


O[C@H:2]1C(=[CH2:1])[C@@:3]1([SiH3])[OH:4] → O/[CH:2]=C(\[CH3:1])[C:3]([SiH3])=[O:4] (rearrangement): broken C2-C3, O4-H5; formed C1-H5; barrier 17.4 ± 2.1 kcal/mol

C=[C:1]1[C@H](O)[C@:2]1([SiH3])[OH:3] → C=[CH:1]C(O)[C:2]([SiH3])=[O:3] (rearrangement): broken C1-C2, O3-H4; formed C1-H4; barrier 46.7 ± 0.5 kcal/mol


C=C(C)[C:1]1(C(C)N)[O:2][CH2:3][O:4]1 → C=C(C)[C:1](C(C)N)=[O:4].[O:2]=[CH2:3] (retro-[2+2] cycloaddition): broken C1-O2, C3-O4; barrier 38.5 ± 0.7 kcal/mol

CC(C1([C:2](C)=[CH2:1])OCO1)[NH2:3] → CC1C2(OCO2)[C:2](C)([CH3:1])[NH:3]1 (rearrangement): broken N3-H4; formed C1-H4, C2-N3; barrier 73.2 ± 0.7 kcal/mol

C=C(C)[C:1]1([CH:2](C)[NH2:3])OCO1 → C=C(C)[CH:1]1OCO1.C[CH:2]=[NH:3] (fragmentation): broken C1-C2, N3-H4; formed C1-H4; barrier 103.3 ± 0.7 kcal/mol


C=C1C(N)[C:1]1=S.C[NH:2]N1CC1=S → C=C1C(N)[C:1]1([S-])[NH+:2](C)N1CC1=S (addition): formed C1-N2; barrier 6.9 ± 0.8 kcal/mol

CNN1C(=[S:4])[CH2:3]1.NC1C(=S)[C:2]1=[CH2:1] → CNN1C([S:4][CH2:1][C@@H:2]2C(=S)[C@@H]2N)=[CH:3]1 (addition): broken C3-H5; formed C1-S4, C2-H5; barrier 44.2 ± 0.9 kcal/mol


CC1=N[C@@H:1]2[CH2:2][C@:3]2([Cl:4])S1 → CC1=N[CH:1]([Cl:4])[C:3](=[CH2:2])S1 (rearrangement): broken C1-C2, C3-Cl4; formed C1-Cl4; barrier 34.9 ± 0.6 kcal/mol

C[C:1]1=N[C@@H:2]2[CH2:3][C@:4]2(Cl)S1 → C[CH:1]1N=[CH:2][CH:3]=[C:4](Cl)S1 (rearrangement): broken C2-C4, C3-H5; formed C1-H5; barrier 44.6 ± 0.6 kcal/mol

CC1=N[C@@H:1]2[CH2:2][C@:3]2(Cl)[S:4]1 → CC1=N[CH:1]=[C:3](Cl)[CH2:2][S:4]1 (rearrangement): broken C1-C2, C3-S4; formed C2-S4; barrier 47.5 ± 0.6 kcal/mol

CC1=N[C@@H:1]2[CH2:2][C@:3]2(Cl)[S:4]1 → CC(/N=[CH:1]\[C:3](Cl)=[CH2:2])=[S:4] (rearrangement): broken C1-C2, C3-S4; barrier 50.0 ± 0.6 kcal/mol

CC1=N[C@@H:1]2C[C@:2]2(Cl)[S:3]1 → CC(/N=[C:1]1/C[CH:2]1Cl)=[S:3] (rearrangement): broken C1-H4, C2-S3; formed C2-H4; barrier 100.9 ± 0.6 kcal/mol